Isomers, calculated energies in kcal/mol (electronic energies, gas phase; best shapes found; machine-learned potential, ±0.6 kcal/mol)

F[C@@H]1SC(=S)C[C@@H]1Br  0.0
FC1(Br)CCC(=S)S1  0.3
FC1(Br)CC=C(S)S1  9.7
FC(=S)CCC(=S)Br  16.4
FC(S)(Br)CC=C=S  30.7
F[C-]1CCC(=S)[S+]1Br  36.8

---

O=C(Br)CBr  0.0
O=CC(Br)Br  12.3
BrC1(Br)CO1  34.7